Isomers by computed energy, kcal/mol (electronic energies, gas phase; best shapes found; machine-learned potential)

isomer,energy
CC/C(O)=C1\CNOC1Cl,0.0
CCC1(O)ONC/C1=C\Cl,0.0
CCC(=O)/C(=C/Cl)CNO,3.8 ± 0.7
CC/C([O-])=C(\CCl)C[NH+]=O,27.5 ± 0.7
CC/C([O-])=C(/CCl)C[NH+]=O,30.9 ± 2.1

---

isomer,energy
C/C=C/N/C=C\Cl,0.0
CC/C=N/C=C\Cl,0.1 ± 0.5
CC[C@@H]1N=C[C@@H]1Cl,7.0 ± 0.5
ClC/C=N/C1CC1,8.6 ± 0.5
ClC/C=N\C1CC1,12.5 ± 0.5
CCC#[N+][CH-]CCl,27.7 ± 0.5

---

isomer,energy
C=C1CCP(F)O1,0.0
O=C1CCP(F)C1,4.7 ± 0.5
OC1=CP(F)CC1,10.4 ± 0.5
OC1=CCP(F)C1,14.3 ± 0.5

---

isomer,energy
CCC1OCOC1=O,0.0
CCC(O)C(=O)C=O,15.1 ± 0.3
CC[C@@H]1O[C@@]1(O)C=O,28.1 ± 0.3
CC[C@@H]1O[C@]1(O)C=O,29.3 ± 0.3
CC[C@@H]1O[C@@H]2O[C@@]21O,53.3 ± 0.3

---

isomer,energy
CSC1CCCC1=O,0.0
CSC1=C(O)CCC1,7.2 ± 0.6
CCCC(=C=O)SC,21.2 ± 0.6

---

isomer,energy
C/N=C/CCF,0.0
CN/C=C\CF,4.0 ± 0.4
CN1CCC1F,6.6 ± 0.4
CN[C@@H]1C[C@H]1F,16.0 ± 0.4
[CH2-]/[NH+]=C/CCF,34.1 ± 0.4